Addition, calculated (electronic energies, gas phase; relative to separate molecules; closed-shell steps only)

barrier, reaction energy in kcal/mol
C=C(Br)C#CS.C=C1NC1=C=O → C=C(Br)C(=C=S)C1(C)NC1=C=O: 12.8 ± 0.9, -51.0 ± 0.8
Fc1nsos[nH]c1=S.NC1CCCC1 → FC1=NSOSNC1(S)NC1CCCC1: 26.4 ± 1.1, -5.7 ± 1.1
BrC1=CCN1.FC1CC=NO1 → F[C@H]1C[C@@H]([C@]2(Br)C=CN2)NO1: 38.2 ± 0.8, -14.1 ± 0.8
C#COCOC.NC(O)C[SiH3] → C=C(OCOC)OC(N)C[SiH3]: 43.0 ± 0.8, -42.1 ± 0.8
C/C(=C\S)CCl.C=C(N)PF → C=C(CCl)[C@H](S)[C@](C)(N)PF: 46.0 ± 0.8, -14.3 ± 0.8
N=NC=O.OC1(OCl)CC1 → O/C=N\N[C@H]1C[C@@]1(O)OCl: 48.1 ± 0.8, -23.3 ± 0.7
C=C(S)C(=O)O.CCC1[BH2-][NH+]1S → CCC1[BH2-][NH+]1SCC(S)=C(O)O: 50.4 ± 0.9, -5.9 ± 0.8
C/C=N/OCBr.C1=NC=C2CC12 → CCN(OCBr)[C@H]1N=C[C@H]2C=C21: 52.3 ± 1.1, 5.1 ± 0.8
O=Cc1ccco1.PCC1C=NO1 → O=C[C@]1(PC[C@H]2C=NO2)CC=CO1: 53.2 ± 2.2, -3.9 ± 0.9
CC(Br)OC=S.CC1=CC=CC1 → C[C@]1([C@@](C)(Br)OC=S)C=CCC1: 53.8 ± 0.8, -16.2 ± 0.8